Easiest calculated reactions found for C=C=CC=O, by partner (gas phase, electronic energies; relative to separate molecules)

ozone: C=C1OOOC1C=O, barrier 7.5 ± 0.5 kcal/mol, ΔE -62.4 ± 0.3 kcal/mol
formic acid: C=C=CC(O)OC=O, barrier 13.4 ± 0.3 kcal/mol, ΔE -7.8 ± 0.3 kcal/mol
vinyl alcohol: C=C(CC=O)CC=O, barrier 17.8 ± 0.3 kcal/mol, ΔE -40.4 ± 0.3 kcal/mol
methyl vinyl ether: C=C1C=COC(OC)C1, barrier 18.0 ± 0.4 kcal/mol, ΔE -46.7 ± 0.4 kcal/mol
pyridine: C=C1[C@H]2C=C[C@H](N=C2)[C@@H]1C=O, barrier 27.0 ± 0.8 kcal/mol, ΔE -13.8 ± 0.8 kcal/mol
hydrazine: C=C=CC(O)NN, barrier 28.6 ± 0.5 kcal/mol, ΔE -11.6 ± 0.5 kcal/mol
aniline: C=C=C[C@H](O)[C@@H]1C=CC=CC1=N, barrier 37.3 ± 0.8 kcal/mol, ΔE +15.1 ± 0.8 kcal/mol